Lowest calculated barriers found (gas phase, no zero-point energy; reactants and products apart; closed-shell steps only)

CC(NF)C(=O)CO

| product | barrier (kJ/mol) | reaction energy (kJ/mol) |
|---|---|---|
| CC=N.O=C(F)CO | 162 ± 2 | -154 ± 2 |
| CC(=N)C(=O)CO.F | 190 ± 2 | -164 ± 2 |
| CNC(F)C(=O)CO | 256 ± 2 | -167 ± 2 |
| C[C@@H]1N(F)[C@]1(O)CO | 265 ± 3 | +78 ± 2 |
| C/C(NF)=C(/O)CO | 293 ± 2 | +40 ± 2 |
| CF.N=CC(=O)CO | 338 ± 3 | -81 ± 2 |
| C=O.CC(C=O)NF | 455 ± 2 | +112 ± 2 |

C=C([SiH3])/C=C/C

| product | barrier (kJ/mol) | reaction energy (kJ/mol) |
|---|---|---|
| CC1C=C([SiH3])C1 | 188 ± 2 | +43 ± 2 |
| C=C1[SiH2]C1CC | 258 ± 2 | +90 ± 2 |
| CC/C=C1/C[SiH2]1 | 260 ± 9 | +80 ± 2 |
| C=C1CC(C)[SiH2]1 | 293 ± 2 | +11 ± 2 |
| C/C=C/C(C)=[SiH2] | 294 ± 2 | +71 ± 2 |
| C=C/C=C(\C)[SiH3] | 303 ± 2 | +4 ± 2 |
| C=C/C=C(/C)[SiH3] | 362 ± 2 | +5 ± 2 |

C=CCC(NC)OC

| product | barrier (kJ/mol) | reaction energy (kJ/mol) |
|---|---|---|
| C=CC/C=N\C.CO | 234 ± 2 | +75 ± 2 |
| CN[C@@H]1C[C@@H](C)CO1 | 386 ± 2 | -88 ± 2 |
| COC1CCCN1C | 414 ± 2 | -48 ± 2 |

CC(=S)/N=C\Br

| product | barrier (kJ/mol) | reaction energy (kJ/mol) |
|---|---|---|
| CC1=NC(Br)S1 | 125 ± 2 | +12 ± 2 |
| Br.[C-]#[N+]C(C)=S | 170 ± 2 | +107 ± 2 |
| C#N.CC(=S)Br | 208 ± 2 | +45 ± 2 |
| C=C(S)/N=C\Br | 250 ± 2 | +40 ± 2 |
| BrC/N=C1\CS1 | 262 ± 2 | +71 ± 2 |

C1=CNC=NC1.NCN1OP1

| product | barrier (kJ/mol) | reaction energy (kJ/mol) |
|---|---|---|
| C=NC/C=C\NP1ON1CN | 173 ± 3 | -89 ± 3 |
| C1=NCC(NCN2OP2)CN1 | 205 ± 4 | -54 ± 3 |

C[C@@H]1N(C)[C@]1(C)Cl

| product | barrier (kJ/mol) | reaction energy (kJ/mol) |
|---|---|---|
| C/N=C(\C)C(C)Cl | 204 ± 2 | -70 ± 2 |
| C=C(Cl)C(C)NC | 283 ± 2 | -35 ± 2 |
| CC1=NC1C.CCl | 359 ± 2 | +92 ± 2 |

C=C1C[C@@H](O)[C@@]1(F)Cl

| product | barrier (kJ/mol) | reaction energy (kJ/mol) |
|---|---|---|
| C/C(CC=O)=C(/F)Cl | 214 ± 2 | -42 ± 2 |
| C=C(C)C(F)(Cl)C=O | 217 ± 2 | -36 ± 2 |
| C=C(CC=O)C(F)Cl | 342 ± 2 | -40 ± 2 |

FCCS/C=C/NC[SiH3]

| product | barrier (kJ/mol) | reaction energy (kJ/mol) |
|---|---|---|
| C=CF.[SiH3]CNCC=S | 232 ± 3 | +127 ± 3 |
| FCCSC/C=N/C[SiH3] | 252 ± 3 | -13 ± 3 |
| FCCSC/C=[NH+]/C[SiH2-] | 265 ± 9 | +178 ± 3 |
| FCCSC1CNC[SiH2]1 | 278 ± 3 | -64 ± 3 |
| C=C.FC(C=S)NC[SiH3] | 286 ± 3 | +108 ± 3 |